Computed reactions and their energies (gas phase, no zero-point energy; relative to separate molecules; products apart, ions in contact; closed-shell steps only)

Reactions of C/C(=[O+]\C(C)(C)C)C1C=CCC1
  C[O+]1C(C)(C)[C@@H]2CC[C@H]3[C@@H]2[C@]31C   reaction energy +14.1 ± 0.6 kcal/mol

* * *

Reactions of CC(=O)CC(O)c1ccc(F)cc1
  C=C(C)O.O=Cc1ccc(F)cc1   reaction energy +23.6 ± 0.9 kcal/mol
  C[C@@]12C[C@H](O)C3=C[C@@H](O1)C(F)=C[C@H]32   reaction energy +54.0 ± 1.0 kcal/mol
  C=C(O)c1ccc(F)cc1.CC=O   reaction energy +26.1 ± 0.9 kcal/mol
  C=C1C[C@@H](O)[C@@H]2C=CC(F)=C[C@H]2O1   reaction energy +38.4 ± 0.9 kcal/mol

* * *

Reactions of C=C(Cl)C(=C=NC)C(=S)OC
  C/N=C1/CC(Cl)=C1C(=S)OC   reaction energy +0.9 ± 0.8 kcal/mol
  C=N[C]/C(C(=S)OC)=C(\C)Cl   reaction energy +20.3 ± 0.8 kcal/mol
  CC/C(Cl)=C(\C#N)C(=S)OC   reaction energy -25.2 ± 0.8 kcal/mol
  C=C(Cl)/C(C1=NC1)=C(/S)OC   reaction energy +23.6 ± 0.8 kcal/mol

* * *

Reactions of C=C=CCCl.O=CO
  C=C(CCCl)OC=O   reaction energy -26.6 ± 0.6 kcal/mol
  C/C(=C\CCl)OC=O   reaction energy -27.4 ± 0.6 kcal/mol
  C=CC(CCl)OC=O   reaction energy -25.5 ± 0.6 kcal/mol
  C#CC(CCl)C(O)O   reaction energy -1.7 ± 0.6 kcal/mol
  OC(O)CC#CCCl   reaction energy -0.9 ± 0.6 kcal/mol
  C=C(/C=C/Cl)C(O)O   reaction energy -15.2 ± 0.6 kcal/mol
  C=C(/C=C/Cl)OCO   reaction energy -7.8 ± 0.6 kcal/mol
  C#CC(CCl)OCO   reaction energy +12.4 ± 0.6 kcal/mol
  O=COC/C=C\CCl   reaction energy -24.4 ± 0.6 kcal/mol
  O=COC/C=C/CCl   reaction energy -25.7 ± 0.6 kcal/mol

* * *

Reactions of C=C=CCl.O=CO
  C=C(CCl)OC=O   reaction energy -27.9 ± 0.5 kcal/mol
  C/C(=C/Cl)OC=O   reaction energy -29.2 ± 0.5 kcal/mol
  C=CC(Cl)OC=O   reaction energy -27.5 ± 0.5 kcal/mol
  C#CC(Cl)C(O)O   reaction energy -0.6 ± 0.5 kcal/mol
  OC(O)CC#CCl   reaction energy +1.8 ± 0.5 kcal/mol
  C=C1[C@@H](O)O[C@@H]1Cl   reaction energy -6.5 ± 0.5 kcal/mol
  O=COC/C=C/Cl   reaction energy -27.8 ± 0.5 kcal/mol

* * *

Reactions of CCNOC(O)(Br)Br
  Br.CCNOC(=O)Br   reaction energy -6.1 ± 0.6 kcal/mol
  CC=[NH2+].O=C(O)Br.[Br-]   reaction energy -57.9 ± 0.6 kcal/mol
  CC=N.OC(O)(Br)Br   reaction energy -19.6 ± 0.6 kcal/mol

* * *

Reactions of C[Si](C)(C)C(O)Cc1ccccc1
  C[Si](C)(C)[C@@H]1C[C@H]2C=CC=C[C@@H]2O1   reaction energy +30.9 ± 0.9 kcal/mol
  C[Si](C)(C)[C@@H]1CC2=CC=C[C@H](C2)O1   reaction energy +50.3 ± 1.0 kcal/mol
  C[Si](C)(C)C=O.Cc1ccccc1   reaction energy +19.6 ± 0.9 kcal/mol

* * *

Reactions of CC1=CC(F)C1.C[C@@H]1C(=O)[C@H]1Br
  C=C1C[C@@H](F)[C@H]1[C@@]1(O)[C@@H](C)[C@@H]1Br   reaction energy -29.9 ± 0.8 kcal/mol
  C[C@H]1C(Br)=C1O[C@]1(C)C[C@H](F)C1   reaction energy -3.0 ± 0.8 kcal/mol
  CC1=C(O[C@H]2[C@H](C)C[C@H]2F)[C@H]1Br   reaction energy -8.0 ± 0.8 kcal/mol

* * *

Reactions of O[C@@H](C[C@H]1CO1)C1CC1
  O=CCCC(O)C1CC1   reaction energy -21.9 ± 0.4 kcal/mol
  OC/C=C\C(O)C1CC1   reaction energy -7.0 ± 0.4 kcal/mol
  C(=C\C1CO1)/C1CC1.O   reaction energy +13.8 ± 0.4 kcal/mol

* * *

Reactions of C=C=CN.C=CO
  C=CC=N.C=CO   reaction energy -18.3 ± 0.5 kcal/mol
  C=CC(N)CC=O   reaction energy -42.2 ± 0.5 kcal/mol
  N/C=C\CCC=O   reaction energy -47.0 ± 0.5 kcal/mol
  C=C(C=N)C(C)O   reaction energy -45.3 ± 0.5 kcal/mol
  C#CC(N)CCO   reaction energy -19.0 ± 0.5 kcal/mol

* * *

Reactions of C#CCCC(O)S
  C#CCCC=S.O   reaction energy +14.4 ± 0.5 kcal/mol
  C#CCCC=O.S   reaction energy +12.5 ± 0.5 kcal/mol
  C=C1CCC(O)S1   reaction energy -33.1 ± 0.5 kcal/mol
  C=C1CCC(S)O1   reaction energy -24.6 ± 0.5 kcal/mol

* * *

Reactions of C/C=C(\S)CS.OCC1CC=N1
  C[C@@H](C(=S)CS)[C@H]1C[C@H](CO)N1   reaction energy -23.6 ± 0.8 kcal/mol
  CC[C@@](S)(CS)[C@@H]1CC(CO)=N1   reaction energy -25.2 ± 0.8 kcal/mol